Computed reactant, transition state and product (electronic energies, gas phase; ±0.6 kcal/mol)

CC1=CC(C)(Cl)P(C)C1 → CC1=CC(C)=P(C)=C1.Cl (loss of hydrogen chloride)

Start (Å)
C 2.67 -1.30 0.41
C 1.36 -0.63 0.19
C 0.68 0.06 1.12
C -0.65 0.61 0.71
C -0.99 1.95 1.33
Cl -1.93 -0.57 1.30
P -0.49 0.69 -1.15
C -2.04 -0.03 -1.81
C 0.68 -0.74 -1.15
H 3.42 -0.92 -0.29
H 2.59 -2.37 0.24
H 3.03 -1.14 1.43
H 1.01 0.17 2.14
H -0.99 1.88 2.42
H -0.24 2.68 1.03
H -1.97 2.30 1.01
H -2.27 -0.99 -1.37
H -2.86 0.66 -1.62
H -1.93 -0.13 -2.89
H 0.16 -1.69 -1.24
H 1.40 -0.67 -1.97

Saddle point (Å), 24 kcal/mol above the start
C 2.77 -1.25 0.40
C 1.50 -0.53 0.13
C 0.88 0.33 1.02
C -0.28 0.92 0.52
C -1.25 1.71 1.33
Cl -1.56 -1.89 0.62
P -0.30 0.76 -1.24
C -1.99 0.37 -1.76
C 0.72 -0.75 -1.07
H 3.53 -0.97 -0.34
H 2.61 -2.33 0.30
H 3.15 -1.04 1.39
H 1.21 0.46 2.04
H -1.36 1.23 2.30
H -0.88 2.72 1.49
H -2.22 1.76 0.85
H -2.35 -0.50 -1.20
H -2.61 1.24 -1.57
H -1.99 0.19 -2.83
H -0.15 -1.42 -0.64
H 1.22 -1.18 -1.93

Product (Å), 7 kcal/mol from the start
C 2.46 -1.50 0.49
C 1.38 -0.54 0.08
C 0.73 0.35 1.03
C -0.20 1.18 0.50
C -1.04 2.16 1.25
Cl -1.16 -2.98 0.08
P -0.19 1.01 -1.29
C -1.87 0.37 -1.68
C 0.89 -0.41 -1.19
H 3.35 -1.36 -0.12
H 2.13 -2.53 0.38
H 2.74 -1.34 1.53
H 0.99 0.34 2.08
H -0.84 2.11 2.32
H -0.84 3.18 0.92
H -2.10 1.97 1.10
H -2.16 -0.46 -1.04
H -2.58 1.19 -1.57
H -1.90 0.05 -2.72
H -0.39 -2.01 -0.27
H 1.28 -0.95 -2.04

Bond lengths, start to saddle to product (Å; atoms in order): C4–Cl6 1.83, 3.10, 4.29; C9–H20 1.09, 1.17, 2.25; Cl6–H20 3.47, 1.95, 1.29